Computed reactions and their energies (electronic energies, gas phase; reactants and products apart; closed-shell steps only; machine-learned potential, ±3 kJ/mol)

# C=C1OC(N)O1.NC1=C2CC2S1
1. C=C(O)OC=N.N=C1S[C@@H]2C[C@H]12; ΔE -196 kJ/mol


# CC[C@@H]1O[C@H](C)N[C@H]1C
1. C/C=N\[C@@H](C)[C@@H](O)CC; ΔE 36 kJ/mol
2. C=CN[C@@H](C)[C@@H](O)CC; ΔE 60 kJ/mol
3. C/C=N/[C@@H](C)[C@@H](O)CC; ΔE 24 kJ/mol
4. C=CO[C@@H](CC)[C@H](C)N; ΔE 85 kJ/mol
5. C/C=N\C(C)C(=O)CC.[H][H]; ΔE 134 kJ/mol  (loss of hydrogen)
6. C.CC[C@H]1C=N[C@@H](C)O1; ΔE 53 kJ/mol  (loss of methane)


# BCC(C)(O)SC
1. BCC(C)=O.CS; ΔE 45 kJ/mol  (loss of methanethiol)
2. C[SH+][BH2-]CC(C)=O; ΔE -51 kJ/mol
3. B/C=C(\C)SC.O; ΔE 35 kJ/mol  (loss of water)


# C[C@@](F)(CN)CC[C@H](O)S
1. CC(F)(CN)CCC=S.O; ΔE 54 kJ/mol  (loss of water)
2. CC(F)(CN)CCC=O.S; ΔE 47 kJ/mol  (loss of hydrogen sulfide)
3. C=C(CN)CCC(O)S.F; ΔE 79 kJ/mol  (loss of hydrogen fluoride)
4. C/C(=C/N)CCC(O)S.F; ΔE 56 kJ/mol  (loss of hydrogen fluoride)
5. CC(F)(CN)C/C=C/O.S; ΔE 89 kJ/mol  (loss of hydrogen sulfide)
6. CCC(C)(F)CN.OC=S; ΔE 44 kJ/mol
7. CC(F)(CN)C/C=C/S.O; ΔE 60 kJ/mol  (loss of water)


# CCC=C=C1CBSC1N
1. CCC=C=C(C=N)CBS; ΔE 42 kJ/mol
2. CCC=C=C1C[BH2-]SC1=[NH2+]; ΔE 47 kJ/mol  (hydrogen shift)
3. CCCC#CCBSC=N; ΔE 63 kJ/mol
4. C#C[C@@H]1CBS[C@H]1N.C=C; ΔE 126 kJ/mol  (loss of ethylene)


# CCC(C)=C=NC(C)N
1. CC=N.CCC(C)C#N; ΔE -38 kJ/mol
2. CC[C@@](C)(C#N)[C@H](C)N; ΔE -114 kJ/mol  ([1,3] shift of a group)
3. CC[C@@H](C)C1=N[C@@H](N)C1; ΔE -20 kJ/mol


# OC1=C[C@@H]2CO[C@@H]2S1
1. O=C[C@H]1C[C@H]1C(O)=S; ΔE -46 kJ/mol
2. C=O.Oc1cccs1; ΔE -15 kJ/mol  (retro-[2+2] cycloaddition)
3. O=C1C[C@@H]2CO[C@@H]2S1; ΔE -79 kJ/mol  ([1,3] hydrogen shift)
4. OC(=S)C=C1COC1; ΔE 18 kJ/mol
5. O=C=C[C@@H]1CO[C@@H]1S; ΔE 52 kJ/mol
6. OC(=S)/C=C\C1CO1; ΔE 25 kJ/mol
7. OC(=S)CC1=COC1; ΔE 42 kJ/mol


# CC(P)CF.CC1(N=O)CC1
1. CC(CF)P[NH+]([O-])C1(C)CC1; ΔE -28 kJ/mol  (addition)